Computed reactions and barriers (gas phase, electronic energies; relative to separate molecules; products apart, ions in contact; closed-shell steps only; machine-learned potential)

COCC(=O)[OH:1].C[S+](C)[CH2-:2]>>COCC(=O)[O-:1].C[S+](C)[CH3:2]
broken O1-H3; formed H3-C2
barrier -57 ± 3 kJ/mol   ΔE = -106 ± 3 kJ/mol

CO[CH2:1]C(=O)O.C[S+](C)[CH2-:2]>>CO/[CH:1]=C(\[O-])O.C[S+](C)[CH3:2]
broken C1-H3; formed H3-C2
barrier 79 ± 3 kJ/mol   ΔE = 15 ± 3 kJ/mol

FC[C@@:2]1([NH2:1])CO[C@H:3]1C(F)=[O:4]>>FC[C:2](CO/[CH:3]=C(\F)[OH:4])=[NH:1]
broken N1-H5, C2-C3; formed O4-H5
barrier 249 ± 3 kJ/mol   ΔE = 98 ± 3 kJ/mol

O=C(F)[C@@H]1O[CH2:5][C@:2]1([NH2:1])[CH2:3][F:4]>>O=C(F)C1O[CH2:5][CH2:3][C:2]1=[NH:1].[FH:4]
broken N1-H6, C2-C5, C3-F4; formed C3-C5, F4-H6
barrier 261 ± 3 kJ/mol   ΔE = -46 ± 3 kJ/mol

N[C@:1]1(CF)[CH2:2][O:3][C@H:4]1C(=O)F>>N[C:1](CF)=[CH2:2].O=C(F)[CH:4]=[O:3]
broken C1-C4, C2-O3
barrier 271 ± 9 kJ/mol   ΔE = 37 ± 3 kJ/mol

N[C@]1(CF)CO[C@H:1]1[C:2](=O)[F:3]>>N[C@]1(CF)CO[C@@H:1]1[F:3].[O+]#[C-:2]
broken C1-C2, C2-F3; formed C1-F3
barrier 296 ± 3 kJ/mol   ΔE = 32 ± 3 kJ/mol

FCN=[C:1]=[S+][BH3-:2]>>FC/N=[CH:1]/S[BH2:2]
broken B2-H3; formed C1-H3
barrier 42 ± 2 kJ/mol   ΔE = -126 ± 2 kJ/mol

[BH3-][S+]=[C:2]=N[CH2:1]F>>[BH3-]/[S+]=[CH:2]/N=[CH:1]/F
broken C1-H3; formed C2-H3
barrier 266 ± 2 kJ/mol   ΔE = 6 ± 2 kJ/mol

[BH3-][S+]=[C:2]=N[CH2:1][F:3]>>[BH3-]/[S+]=[C:2](/N=[CH2:1])[F:3]
broken C1-F3; formed C2-F3
barrier 268 ± 2 kJ/mol   ΔE = 34 ± 2 kJ/mol

B[NH:1]C(CSC)[NH2:2]>>[BH2-]=[N:1]C(CSC)[NH3+:2]
broken N1-H3; formed N2-H3
barrier 216 ± 2 kJ/mol   ΔE = 178 ± 2 kJ/mol

B[NH:1][CH:2](N)[CH2:3]SC>>B/[N:1]=[CH:2]\N.CS[CH3:3]
broken N1-H4, C2-C3; formed C3-H4
barrier 332 ± 2 kJ/mol   ΔE = 88 ± 2 kJ/mol

BN[CH:1]([NH2:2])[CH2:3][S:4]C>>BN[CH:1]([CH2:3][NH2:2])[S:4]C
broken C1-N2, C3-S4; formed C1-S4, N2-C3
barrier 334 ± 2 kJ/mol   ΔE = 11 ± 2 kJ/mol

C[C:1]1(P)C2=C(NC2)[NH:2]1>>C/[C:1](P)=C1/CNC1=[NH:2]
broken C1-N2
barrier 65 ± 2 kJ/mol   ΔE = -288 ± 2 kJ/mol

C[C:1]1(P)C2=C(NC2)[NH:2]1>>C/[C:1](P)=C1\CNC1=[NH:2]
broken C1-N2
barrier 75 ± 2 kJ/mol   ΔE = -287 ± 2 kJ/mol

CC1(P)NC2=C1[CH2:1][NH:2]2>>CC1(P)NC(=[NH:2])C1=[CH2:1]
broken C1-N2
barrier 89 ± 2 kJ/mol   ΔE = -282 ± 2 kJ/mol

C[C@H]([C@H](C)N(C)[SiH3:3])[CH2:1][F:2]>>CC(C(C)[CH3:1])N(C)[SiH2:3][F:2]
broken C1-F2, Si3-H4; formed C1-H4, F2-Si3
barrier 269 ± 3 kJ/mol   ΔE = -246 ± 3 kJ/mol

C[C@@H]([C@H](CF)[CH3:1])N(C)[SiH3:2]>>C[C@H]1[C@H](CF)[CH2:1][SiH2:2]N1C.[H:3][H:4]
broken C1-H3, Si2-H4; formed C1-Si2, H3-H4
barrier 296 ± 3 kJ/mol   ΔE = 40 ± 3 kJ/mol

C[C@H]([C@H](C)N(C)[SiH3:2])[CH2:1]F>>C[C@@H]1[C@H](C)N(C)[SiH2:2][C@H:1]1F.[H:3][H:4]
broken C1-H3, Si2-H4; formed C1-Si2, H3-H4
barrier 302 ± 3 kJ/mol   ΔE = 59 ± 3 kJ/mol

C[C@@H](CF)[C@H:1]([CH3:2])[N:3](C)[SiH3]>>CC(CF)[CH:1]=[CH2:2].C[NH:3][SiH3]
broken C1-N3, C2-H4; formed N3-H4
barrier 308 ± 3 kJ/mol   ΔE = 79 ± 3 kJ/mol

C[C@@H:1]([CH2:2]F)[C@H:3](C)[N:4](C)[SiH3:5]>>C/[CH:1]=[CH:2]/F.C[CH:3]([NH:4]C)[SiH3:5]
broken C1-C3, C2-H6, N4-Si5; formed C3-Si5, N4-H6
barrier 399 ± 3 kJ/mol   ΔE = 163 ± 3 kJ/mol

C[C:2]1([O:3][CH3:4])CC(=O)C1=[CH2:1]>>C[C:2]1=C([CH3:1])C(=O)C1.[O:3]=[CH2:4]
broken C2-O3, C4-H5; formed C1-H5
barrier 183 ± 2 kJ/mol   ΔE = 20 ± 2 kJ/mol

C=[C:1]1[C:2](=O)[CH2:3][C:4]1(C)OC>>C=[C:1]=[C:2]=O.CO[C:4](C)=[CH2:3]
broken C1-C4, C2-C3
barrier 225 ± 2 kJ/mol   ΔE = 157 ± 2 kJ/mol

C=C1C(=[O:1])[CH2:2]C1(C)OC>>C=C1C([OH:1])=[CH:2]C1(C)OC
broken C2-H3; formed O1-H3
barrier 344 ± 2 kJ/mol   ΔE = 45 ± 2 kJ/mol

CC1(O[CH3:3])CC(=[O:2])C1=[CH2:1]>>CC12CC([OH:2])=C1[CH2:1][CH2:3]O2
broken C3-H4; formed C1-C3, O2-H4
barrier 354 ± 2 kJ/mol   ΔE = 18 ± 2 kJ/mol

C=[C:1]=C(N=[CH2:2])C(C)N>>C=[C:1]1C(C(C)N)=N[CH2:2]1
formed C1-C2
barrier 127 ± 2 kJ/mol   ΔE = -51 ± 2 kJ/mol

CC(N)C(=C=[CH2:1])N=[CH2:2]>>CC(N)/C(C#[CH:1])=N/[CH3:2]
broken C1-H3; formed C2-H3
barrier 176 ± 2 kJ/mol   ΔE = -14 ± 2 kJ/mol

CC(N)[C:2](=C=[CH2:1])[N:3]=[CH2:4]>>CC(N)[C:2]#C[CH3:1].[N:3]#[CH:4]
broken C2-N3, C4-H5; formed C1-H5
barrier 187 ± 2 kJ/mol   ΔE = 3 ± 2 kJ/mol

C=N[C:2](=C=[CH2:1])[CH:3](C)[NH2:4]>>C=N[C:2]#C[CH3:1].C[CH:3]=[NH:4]
broken C2-C3, N4-H5; formed C1-H5
barrier 219 ± 3 kJ/mol   ΔE = 87 ± 2 kJ/mol

C=C=[C:1](N=[CH2:2])[CH:3](C)[NH2:4]>>C=C=[C:1]=N[CH3:2].C[CH:3]=[NH:4]
broken C1-C3, N4-H5; formed C2-H5
barrier 237 ± 2 kJ/mol   ΔE = 111 ± 2 kJ/mol

C=C=C(N=C)[CH:1]([CH3:2])[NH2:3]>>C=C=C(N=C)[CH:1]=[CH2:2].[NH3:3]
broken C1-N3, C2-H4; formed N3-H4
barrier 306 ± 2 kJ/mol   ΔE = 62 ± 2 kJ/mol

N[C@@H]1[C@H](Br)[C:3]1=[O:4].ON(S)[CH2:2]C=[CH2:1]>>N[C@@H]1[C@H](Br)[C@@H:3]1[O:4][CH2:1]/C=[CH:2]/N(O)S
broken C2-H5; formed C1-O4, H5-C3
barrier 156 ± 4 kJ/mol   ΔE = -85 ± 4 kJ/mol

N[C@H]1C(=[O:3])[C@H:4]1Br.ON(S)C[CH:2]=[CH2:1]>>NC1C([O:3][CH2:1][CH2:2]CN(O)S)=[C:4]1Br
broken C4-H5; formed C1-O3, C2-H5
barrier 195 ± 4 kJ/mol   ΔE = -1 ± 4 kJ/mol

CN[C@H:2](N=[CH2:1])[C@:3](C)(CN)[OH:4]>>CN/[CH:2]=N/[CH3:1].C[C:3](CN)=[O:4]
broken C2-C3, O4-H5; formed C1-H5
barrier 207 ± 3 kJ/mol   ΔE = 12 ± 3 kJ/mol

C=[N:1][C@H:2]([C@@](C)(O)CN)[NH:3]C>>C=[NH:1].CC(O)(CN)/[CH:2]=[N:3]/C
broken N1-C2, N3-H4; formed N1-H4
barrier 274 ± 3 kJ/mol   ΔE = 63 ± 3 kJ/mol

C=N[C@@H:1](NC)[C@:2](C)(CN)[OH:3]>>C=N/[C:1](NC)=[C:2](\C)CN.[OH2:3]
broken C1-H4, C2-O3; formed O3-H4
barrier 327 ± 3 kJ/mol   ΔE = 60 ± 3 kJ/mol

C=N[C@@H:1](NC)[C@:2](C)(CN)[OH:3]>>C=N[CH2:1]NC.C[C:2](CN)=[O:3]
broken C1-C2, O3-H4; formed C1-H4
barrier 399 ± 3 kJ/mol   ΔE = 67 ± 3 kJ/mol

C[C@](O)(CN)[C@H](N[CH3:3])[N:2]=[CH2:1]>>CC(O)(CN)C1N[CH2:3][CH2:1][NH:2]1
broken C3-H4; formed C1-C3, N2-H4
barrier 417 ± 3 kJ/mol   ΔE = -55 ± 3 kJ/mol

NO/[C:1](N)=N\C(Cl)=[CH:2]\F>>NO[C@:1]1(N)N=C(Cl)[C@@H:2]1F
formed C1-C2
barrier 170 ± 3 kJ/mol   ΔE = 47 ± 3 kJ/mol

NO/C([NH2:1])=[N:2]\C(Cl)=C\F>>NOC(=[NH:1])[NH:2]/C(Cl)=C/F
broken N1-H3; formed N2-H3
barrier 199 ± 3 kJ/mol   ΔE = 6 ± 3 kJ/mol

C[C@H]1C[C@@:1]2([CH3:2])[C@@](C)(O)[C@@H]1[O:3]2>>C[C@H]1C[C:1](=[CH2:2])[C@@](C)(O)[C@@H]1[OH:3]
broken C1-O3, C2-H4; formed O3-H4
barrier 260 ± 2 kJ/mol   ΔE = -50 ± 2 kJ/mol

C[C@]12C[C@H:1](C)[C@H:3]([C@]1(C)O)[O:2]2>>C[C@]1([OH:2])C[C:1](C)=[CH:3][C@]1(C)O
broken C1-H4, O2-C3; formed O2-H4
barrier 277 ± 2 kJ/mol   ΔE = -73 ± 2 kJ/mol

C[C@H]1C[C@]2(C)O[C@H:1]1[C@:2]2(C)[OH:3]>>C[C@H]1C[C@@](C)([C:2](C)=[O:3])O[CH2:1]1
broken C1-C2, O3-H4; formed C1-H4
barrier 313 ± 2 kJ/mol   ΔE = -83 ± 2 kJ/mol

C[C@H]1C[C@:1]2(C)O[C@H]1[C@:2]2(C)[OH:3]>>C[C@H]1C[C@H:1](C)O[C@H]1[C:2](C)=[O:3]
broken C1-C2, O3-H4; formed C1-H4
barrier 313 ± 2 kJ/mol   ΔE = -82 ± 2 kJ/mol

C[C@H]1C[C@]2(C)O[C@H]1[C@:1]2([CH3:2])[OH:3]>>C[C@H]1C[C@]2(C)O[C@H]1[C:1]2=[O:3].[CH4:2]
broken C1-C2, O3-H4; formed C2-H4
barrier 368 ± 2 kJ/mol   ΔE = 56 ± 2 kJ/mol